[R]C(C)OS(C)(=O)=O: computed barriers for 17 substituents R (gas phase, no zero-point energy; lowest routes found; ±0.6 kcal/mol)

R = cyclobutyl: CC(OS(C)(=O)=O)C1CCC1 → C=CC1CCC1.CS(=O)(=O)O

barrier, kcal/mol
COC(C)OS(C)(=O)=O → C=COC.CS(=O)(=O)O: 31
CC(OS(C)(=O)=O)c1ccco1 → C=Cc1ccco1.CS(=O)(=O)O: 36
CC(O)OS(C)(=O)=O → C=CO.CS(=O)(=O)O: 36
CC([SiH3])OS(C)(=O)=O → C=C[SiH3].CS(=O)(=O)O: 40
CC(CN)OS(C)(=O)=O → C=CCN.CS(=O)(=O)O: 41
CC(OS(C)(=O)=O)C1CCC1 → C=CC1CCC1.CS(=O)(=O)O: 41
CCC(C)OS(C)(=O)=O → C=CCC.CS(=O)(=O)O: 43
C#CC(C)OS(C)(=O)=O → C#CC=C.CS(=O)(=O)O: 43
C=CCC(C)OS(C)(=O)=O → C=CCC=C.CS(=O)(=O)O: 43
CC(CCO)OS(C)(=O)=O → C=CCCO.CS(=O)(=O)O: 45
CC(=O)C(C)OS(C)(=O)=O → C=CC(C)=O.CS(=O)(=O)O: 46
CC(OS(C)(=O)=O)C(=O)O → C=CC(=O)O.CS(=O)(=O)O: 46
COC(=O)C(C)OS(C)(=O)=O → C=CC(=O)OC.CS(=O)(=O)O: 47
CC(CC#N)OS(C)(=O)=O → C=CCC#N.CS(=O)(=O)O: 47
CC(Cl)OS(C)(=O)=O → C=CCl.CS(=O)(=O)O: 47
CC(CCl)OS(C)(=O)=O → C=CCCl.CS(=O)(=O)O: 48
CC(Br)OS(C)(=O)=O → C=CBr.CS(=O)(=O)O: 48